Isomers, calculated energies in eV (gas phase, electronic energies; best shapes found; from a machine-learned potential)

isomer,energy
CS[C@@]12CC[C@@H](CNC1=S)C2,0.00
CS[C@@]12CC[C@@H](CN=C1S)C2,0.35 ± 0.03
CCC1(SC)CC=CNC1=S,0.50 ± 0.03
C=NC(=S)C1(SC)CCCC1,1.09 ± 0.03

isomer,energy
CCOC1(C)CCCO1,0.00
CCOC1CCCOC1,0.39 ± 0.02
C=C(CCCO)OCC,0.65 ± 0.02

isomer,energy
C/C=C/C1=C(Cl)C(=O)C1,0.00
C=C(/C=C/C)C(Cl)=C=O,0.50 ± 0.03
CC1C=C(C(Cl)=C=O)C1,0.84 ± 0.03

isomer,energy
Cl[SiH2]C1CO1,0.00
O=CC([SiH3])Cl,0.59 ± 0.02
O=C([SiH3])CCl,0.74 ± 0.02
[SiH3]C1(Cl)CO1,1.55 ± 0.02
OCC(=[SiH2])Cl,1.86 ± 0.02

isomer,energy
N[C@@]12CCN[C@@H]1CS2,0.00
NC1=CCNC1CS,0.15 ± 0.03
N/C=C/C/N=C\CS,0.94 ± 0.03
N[C@@]12CCN1[C@H]2CS,1.42 ± 0.03
N[C@@]12CCN1[C@@H]2CS,1.55 ± 0.03

isomer,energy
C=C1CP=C(C=C=O)C1=N,0.00
CC1=C(N)C(=C=C=O)P=C1,0.55 ± 0.09
C=C1C=PC(=C=C=O)C1N,0.92 ± 0.09
C=C1CP=C(C#C[O-])C1=[NH2+],0.94 ± 0.09
C=C1CPC(=C=C=O)C1=N,1.01 ± 0.09
C=C1CP=C(C#CO)C1=N,1.34 ± 0.09